Isomers, calculated energies in eV (gas phase, no zero-point energy; best shapes found; from a machine-learned potential, ±0.03 eV)

isomer,energy
C=NC(=C)/C=C(/C)CO,0.00
C=C1[C@H]2OC[C@H]2CN1C,0.00
C=NC(=C)[C@H]1OC[C@H]1C,0.52
C=CCO/C=C(/C)N=C,0.56
C[C@@H]1COCN=C2C[C@@H]21,0.59